Easiest reactions found, calculated (gas phase, no zero-point energy; products apart; machine-learned potential)

Reactions of COC[O+](C)[B-](F)(F)F
- COB(F)F.COCF: barrier 1.74 ± 0.03 eV; ΔE 1.24 ± 0.03 eV
- COCOCB(F)F.F: barrier 3.97 ± 0.03 eV; ΔE 2.18 ± 0.03 eV  (loss of hydrogen fluoride)
Reactions of S=N[C@@H]1OC2=CC[C@@H]21
- O=C1[C@H]2C=NS[C@@H]1C2: barrier 0.53 ± 0.09 eV; ΔE -3.99 ± 0.09 eV  ([3,3] sigmatropic shift)
- O=C=CC/C=C\N=S: barrier 0.82 ± 0.09 eV; ΔE -2.71 ± 0.09 eV
- C=CC1=CC(N=S)O1: barrier 0.98 ± 0.09 eV; ΔE -1.73 ± 0.09 eV  (ring opening)